Calculated barriers (gas phase, no zero-point energy; closed-shell steps only; machine-learned potential)

**COCC(C)(OC)OC**

| product | barrier (kcal/mol) | kind |
|---|---|---|
| C=C(COC)OC.CO | 65.7 ± 0.4 | loss of methanol |
| COC.COCC(C)=O | 75.5 ± 0.4 |  |
| CO.CO/C=C(\C)OC | 78.3 ± 0.4 | loss of methanol |
| CCC(OC)(OC)OC | 91.7 ± 0.4 |  |
| C=O.COC(C)(C)OC | 92.8 ± 2.0 | loss of formaldehyde |
| CO.COC1(C)CCO1 | 102.7 ± 0.4 | loss of methanol |

**C=C1PCC(=O)C1(C)Br**

| product | barrier (kcal/mol) | kind |
|---|---|---|
| Br.C=C1PCC(=O)C1=C | 47.0 ± 2.1 | loss of hydrogen bromide |
| C[C@]1(Br)C(=O)CP2C[C@H]21 | 52.1 ± 2.1 |  |
| CC1=PCC(=O)C1(C)Br | 59.2 ± 0.6 |  |
| C=C1PC=C(O)C1(C)Br | 70.8 ± 0.6 | [1,3] hydrogen shift |
| C=C1P2C[C@]2(O)[C@@]1(C)Br | 71.4 ± 2.1 |  |
| C=C1OCC(=P)C1(C)Br | 75.2 ± 2.1 | [3,3] sigmatropic shift |
| C/C(Br)=C(\C)PC=C=O | 88.9 ± 0.6 |  |

**OCC(S)CS**

| product | barrier (kcal/mol) | kind |
|---|---|---|
| C=C(S)CS.O | 70.4 ± 0.4 | loss of water |
| OC(CS)CS | 73.3 ± 0.5 |  |
| C=C(S)CO.S | 75.5 ± 0.4 | loss of hydrogen sulfide |
| CS.OCC=S | 81.0 ± 0.4 | loss of methanethiol |
| CO.S=CCS | 81.3 ± 0.4 | loss of methanol |
| C=S.OCCS | 82.3 ± 0.4 |  |

**CC1(C)OCCC1=O**

| product | barrier (kcal/mol) | kind |
|---|---|---|
| C[C@]12OCC[C@@]1(C)O2 | 57.9 ± 0.3 |  |
| C=C(C)C(=O)CCO | 69.3 ± 0.3 |  |
| CC1(C)OCC=C1O | 77.7 ± 0.3 | [1,3] hydrogen shift |
| C=COC(C)(C)C=O | 78.0 ± 0.3 |  |
| CC1(C)OCC1C=O | 83.5 ± 2.0 |  |
| C[C@]12C[C@@]1(O)CCO2 | 87.5 ± 2.0 |  |

**COC(Cl)(Cc1ccccc1)OC**

| product | barrier (kcal/mol) | kind |
|---|---|---|
| CO.CO/C(Cl)=C/c1ccccc1 | 73.8 ± 0.9 | loss of methanol |

**CCNC(C)SC**

| product | barrier (kcal/mol) | kind |
|---|---|---|
| C=CNCC.CS | 49.1 ± 0.5 | loss of methanethiol |
| C=CSC.CCN | 69.7 ± 0.5 |  |
| C.CC/N=C\SC | 84.4 ± 2.1 | loss of methane |
| C.C=NC(C)SC | 88.5 ± 2.1 | loss of methane |